[R]COC(=O)OC (loss of formaldehyde): calculated barriers against R (gas phase, electronic energies; closed-shell steps only; lowest routes found; from a machine-learned potential)

R = trifluoromethoxy: COC(=O)OCOC(F)(F)F → C=O.O[C]OCOC(F)(F)F

barrier, kJ/mol
COC(=O)OCCF → C=O.O[C]OCCF: 454 ± 2
COC(=O)OCc1ccco1 → C=O.O[C]OCc1ccco1: 459 ± 2
COC(=O)OCc1ccc(N)cc1 → C=O.Nc1ccc(CO[C]O)cc1: 450 ± 4
COC(=O)OCC(C)C → C=O.CC(C)CO[C]O: 450 ± 2
COC(=O)COC(=O)OC → C=O.COC(=O)CO[C]O: 465 ± 2
COC(=O)OCN(C)C → C=O.CN(C)CO[C]O: 464 ± 3
COC(=O)OCOC(F)(F)F → C=O.O[C]OCOC(F)(F)F: 461 ± 3
CCOC(=O)OC → C=O.CCO[C]O: 449 ± 1
COC(=O)OC → C=O.CO[C]O: 451 ± 1